Partners for NCOc1ccccc1: lowest computed barriers found (gas phase, no zero-point energy; relative to separate molecules; from a machine-learned potential, ±0.9 kcal/mol)

| partner | products | barrier (kcal/mol) | reaction energy (kcal/mol) |
|---|---|---|---|
| ozone | NCO[C@]12C=CC=C[C@H]1OOO2 | 14 | -27 |
| methylborane | CBC1C=CCC=C1OCN | 35 | -2 |
| N,N-dimethylvinylamine | CN(C)[C@H]1C[C@@H]2C=C[C@H]1C(OCN)=C2 | 38 | 6 |
| dimethylborane | CB(C)C1C=CCC=C1OCN | 42 | -1 |